Calculated start, saddle point and product (gas phase, no zero-point energy; from a machine-learned potential, ±0.5 kcal/mol)

O[SiH2]N(F)C1=CP1 → N#CC=P.O[SiH2]F

12
reactant, positions in Å
O 1.18 0.54 -2.08
Si 1.53 -0.26 -0.71
N 0.53 0.18 0.66
F 0.84 1.50 1.12
C -0.77 -0.12 0.87
C -1.92 0.19 1.40
P -1.98 -1.45 0.61
H 1.48 1.45 -2.18
H 2.90 0.03 -0.26
H 1.23 -1.67 -0.93
H -2.45 0.93 1.97
H -2.41 -1.11 -0.71

12
transition state, 9 kcal/mol above the reactant
O 1.05 0.37 -1.90
Si 1.65 -0.30 -0.54
N 0.61 -0.07 0.86
F 0.99 1.60 0.52
C -0.64 -0.24 1.02
C -1.87 0.16 1.35
P -2.14 -1.32 0.42
H 0.93 1.31 -1.84
H 2.99 0.12 -0.16
H 1.60 -1.75 -0.79
H -2.32 1.11 1.59
H -2.68 -0.77 -0.78

12
product, -94 kcal/mol relative to the reactant
O 1.83 0.03 -2.46
Si 1.68 0.09 -0.85
N 0.25 -0.68 2.65
F 0.65 1.24 -0.45
C -0.64 -0.37 1.97
C -1.71 0.04 1.12
P -2.93 -1.04 0.70
H 2.24 0.76 -2.92
H 2.94 0.42 -0.18
H 1.11 -1.19 -0.44
H -1.63 1.05 0.74
H -3.63 -0.12 -0.12

Changing bonds at start, saddle and product (Å; atoms numbered as listed): Si2–N3 1.75, 1.76, 3.85; N3–F4 1.43, 1.75, 3.66; C5–P7 1.82, 1.94, 2.70; Si2–F4 2.62, 2.28, 1.59